Addition: 6 computed examples (gas phase, no zero-point energy; relative to separate molecules; closed-shell steps only; machine-learned potential)

barrier, reaction energy in kcal/mol
C/N=C1\BCC1.ClC(Cl)=C1NN1>>C/[NH+]=C1/CC[BH-]1C(Cl)(Cl)C1=NN1  5.7 ± 0.8  -43.1 ± 0.8
C=C=C(F)Cl.CCSCCO>>CCSCCO/C(C)=C(\F)Cl  51.5 ± 0.8  -32.0 ± 0.8
CONCS.N=CC1(Cl)CO1>>CONCS[C@@H](N)[C@@]1(Cl)CO1  32.5 ± 0.8  -20.5 ± 0.8
BCCC1=CC1.C=CC#CNC>>BCC[C@@H]1C[C@H]1C(=C=NC)C=C  18.9 ± 0.8  -63.7 ± 0.9
NCC(=S)N=O.S=C1CCO1>>NCC(=S)NOSC1=CCO1  27.8 ± 2.1  -1.8 ± 2.1
C=CCC(C)=S.OCCC(S)Br>>CC(=S)CCCOCCC(S)Br  60.3 ± 0.8  -16.7 ± 0.8